[1,3] shift of a group, calculated barrier and reaction energy (gas phase, electronic energies; closed-shell steps only; machine-learned potential)

(barrier, reaction energy; kJ/mol)
NC(=S)N[SiH3] → N=C(N)S[SiH3]: 71 ± 2, 51 ± 2
CC(=O)NC[NH2+]C(C)=O → CC(=O)[NH+](CN)C(C)=O: 110 ± 3, 88 ± 3
BOC1ONC1=C → BOC1OCC1=N: 119 ± 9, -153 ± 2
COC(C)=C=C(C)Cl → CC#CC(C)(Cl)OC: 162 ± 2, 6 ± 2
O=C=NC1(CO)CO1 → O=C1N=C(CO)CO1: 162 ± 2, -104 ± 2
CC1NCOC(=C=S)[SiH2]1 → CC1NCC(=S)C(=O)[SiH2]1: 175 ± 3, -50 ± 3
C=C1NCC1=C=NC → C=C1NCC1(C)C#N: 201 ± 9, -142 ± 2
CONC(=S)NF → CONC(=N)SF: 205 ± 9, -126 ± 2
CC(C)(C)NC(=S)N[N+](=O)[O-] → CC(C)(C)NC(=S)O[N+](=N)[O-]: 220 ± 3, 75 ± 3
NNC(=S)NF → N=C(NN)SF: 222 ± 9, -96 ± 2
NCNC(=S)N[N+](=O)[O-] → N=[N+]([O-])OC(=S)NCN: 230 ± 3, 84 ± 3
COC(C)=C=C=C=N → CC(=O)C(C)=C=C=N: 236 ± 9, -137 ± 2
C=C(CC)OC#CN=N → C=C(CC)OC(=N)C#N: 243 ± 3, -316 ± 3
COCNC(N)=S → COCSC(=N)N: 253 ± 2, 48 ± 2
CCC(C)(C)C#CN=O → CCC(C)(C)C(=O)C#N: 267 ± 3, -364 ± 3
CC(F)COC#N → CC(F)CN=C=O: 270 ± 2, -114 ± 2
CC(C)(C)NC(N)=S → CC(C)(C)SC(=N)N: 288 ± 3, 37 ± 2
CC(C)NC(=S)N[Si](C)(C)C → CC(C)SC(=N)N[Si](C)(C)C: 291 ± 3, 36 ± 3
C#C/C(Cl)=C(\C)F → CC(F)=C=C=CCl: 301 ± 2, 40 ± 2
S=C(NCl)NCCl → N=C(NCl)SCCl: 305 ± 2, 41 ± 2
C=C(C)OC(=C)F → C=C(F)CC(C)=O: 307 ± 3, -73 ± 2
N/N=C1/N=CC(=O)O1 → NN1C(=O)C=NC1=O: 309 ± 3, -31 ± 2
CC/C(CN)=C(\C)OC → CCC(C)(CN)C(C)=O: 311 ± 3, -107 ± 3
NC(=S)NCF → N=C(N)SCF: 315 ± 2, 54 ± 2
NC(=S)NC1CC1 → N=C(N)SC1CC1: 327 ± 2, 35 ± 2